Loss of methylamine, calculated barrier and reaction energy (electronic energies, gas phase; products apart; closed-shell steps only)

(barrier, reaction energy; kcal/mol)
- CCO/C(C)=C/C(O)NC → CCO/C(C)=C/C=O.CN: 41.8 ± 0.7, 6.5 ± 0.7
- CN[C@](O)(C(C)=N)[C@@H](C)O → CC(=N)C(=O)C(C)O.CN: 40.0 ± 0.7, 14.7 ± 0.7
- CN/C=N\N → CN.[C-]#[N+]N: 86.0 ± 0.3, 34.5 ± 0.3
- CN/N=C/C(C)(C)N → CC(C)(N)C#N.CN: 59.6 ± 0.6, -14.4 ± 0.6
- CC(CN)/N=C(\N)O → C/C=N/C(=N)O.CN: 69.0 ± 0.6, 27.5 ± 0.6
- CNC(C)NCCl → C=CNCCl.CN: 75.1 ± 0.5, 20.2 ± 0.5